Lowest calculated barriers found (gas phase, no zero-point energy; products apart; closed-shell steps only; machine-learned potential)

Reactions of CO[C@@H]1SC=C[C@@H]1O

| product | barrier (kcal/mol) | reaction energy (kcal/mol) | kind |
|---|---|---|---|
| C=CSC(C=O)OC | 69.9 ± 0.7 | 15.4 ± 0.6 |  |
| CO/C=C(\O)CC=S | 70.6 ± 0.6 | 15.5 ± 0.6 |  |

* * *

Reactions of C=C(CCC)[SiH](Br)SC

| product | barrier (kcal/mol) | reaction energy (kcal/mol) | kind |
|---|---|---|---|
| C=C.C=C(C)[SiH](Br)SC | 57.1 ± 0.6 | 25.8 ± 0.6 | loss of ethylene |
| C=C(CCC)[SiH2]Br.C=S | 74.6 ± 0.6 | 52.0 ± 0.6 |  |
| CCC[C@@]1([Si@@H](C)Br)CS1 | 88.2 ± 0.8 | 6.6 ± 0.6 |  |
| CS[SiH](Br)C1CCCC1 | 95.2 ± 0.6 | -13.7 ± 0.6 |  |

* * *

Reactions of C=CN=C=C(Cl)CC(=C)C

| product | barrier (kcal/mol) | reaction energy (kcal/mol) | kind |
|---|---|---|---|
| C=C/N=C1/C[C@@]2(C)C[C@@]12Cl | 29.0 ± 0.7 | -3.2 ± 0.7 |  |
| C=C/N=C/C(Cl)=C/C(=C)C | 60.9 ± 0.7 | -16.1 ± 0.7 | [1,3] hydrogen shift |
| C=C(C)CC#C/N=C/CCl | 71.0 ± 2.1 | 5.5 ± 0.7 | [1,5] shift of a group |

* * *

Reactions of C#COOC(=C)C

| product | barrier (kcal/mol) | reaction energy (kcal/mol) | kind |
|---|---|---|---|
| CC(=O)CC=C=O | 3.6 ± 0.3 | -112.1 ± 0.3 | [3,3] sigmatropic shift |
| C=C(C)OC=C=O | 4.2 ± 0.3 | -81.3 ± 0.3 | [1,3] shift of a group |

* * *

Reactions of CSC(=C=NN)C=S

| product | barrier (kcal/mol) | reaction energy (kcal/mol) | kind |
|---|---|---|---|
| C[SH+]C(=C=N[NH-])C=S | 47.9 ± 0.6 | 36.9 ± 0.6 | [1,5] hydrogen shift |
| C=S.NNC#CC=S | 54.4 ± 0.6 | 42.5 ± 0.6 |  |
| CS/C(C=S)=C/N=N | 58.2 ± 0.6 | -5.2 ± 0.6 | [1,3] hydrogen shift |

* * *

Reactions of C=C=C(C=C)CC(=C)C

| product | barrier (kcal/mol) | reaction energy (kcal/mol) | kind |
|---|---|---|---|
| C#CC1(C=C)CC1(C)C | 46.6 ± 0.4 | 8.7 ± 0.4 |  |